Computed activation energies (gas phase, electronic energies; relative to separate molecules; closed-shell steps only; machine-learned potential)

S=C(CC[BH2:1])C(Cl)[CH2:2][Cl:3]>>S=C(CC[BH:1][Cl:3])C(Cl)[CH3:2]
broken B1-H4, C2-Cl3; formed B1-Cl3, C2-H4
Ea = 51.7 ± 0.6 kcal/mol

BCCC(=S)[CH:1]([Cl:2])[CH2:3]Cl>>BCCC(=S)/[CH:1]=[CH:3]/Cl.[ClH:2]
broken C1-Cl2, C3-H4; formed Cl2-H4
Ea = 61.7 ± 0.7 kcal/mol

BCCC(=S)[CH:1](Cl)[CH2:2][Cl:3]>>BCCC(=S)[C:1](Cl)=[CH2:2].[ClH:3]
broken C1-H4, C2-Cl3; formed Cl3-H4
Ea = 64.8 ± 0.6 kcal/mol

CCN(C)Cl.N#C[CH:2](N)C#[N:1]>>CCN(C)Cl.N#C[C:2](N)=C=[NH:1]
broken C2-H3; formed N1-H3
Ea = 27.5 ± 0.8 kcal/mol

C/C([OH:1])=[N:2]\F.NC1(N)OC1O>>CC(=[O:1])[NH:2]F.NC1(N)OC1O
broken O1-H3; formed N2-H3
Ea = 10.7 ± 0.8 kcal/mol

CC[C@@]1([SiH3])CO[C@H:2]([SH:3])[O:1]C1>>CCC([SiH3])(CO[CH:2]=[S:3])C[OH:1]
broken O1-C2, S3-H4; formed O1-H4
Ea = 40.4 ± 0.7 kcal/mol

CC[C@:1]1([SiH3:2])CO[C@@H](S)[O:3][CH2:4]1>>CC[C:1](COC(S)[O:3][SiH3:2])=[CH2:4]
broken C1-Si2, O3-C4; formed Si2-O3
Ea = 52.9 ± 0.7 kcal/mol

CC[C@@]1([SiH3])CO[C@H:3]([SH:4])[O:2][CH2:1]1>>CCC([SiH3])(CO[CH:3]=[O:2])[CH2:1][SH:4]
broken C1-O2, C3-S4; formed C1-S4
Ea = 72.2 ± 2.1 kcal/mol

CP[CH2:2]CCO[BH2:1]>>CP[CH:2]1CCO[BH:1]1.[H:3][H:4]
broken B1-H3, C2-H4; formed B1-C2, H3-H4
Ea = 48.0 ± 0.5 kcal/mol

CPCC[CH2:2]O[BH2:1]>>CPCC/[CH:2]=[O+]/[BH3-:1]
broken C2-H3; formed B1-H3
Ea = 53.8 ± 0.5 kcal/mol

B[O:1][CH2:2][CH2:3]CPC>>B[OH:1].CPC[CH:3]=[CH2:2]
broken O1-C2, C3-H4; formed O1-H4
Ea = 69.7 ± 0.5 kcal/mol

B[O:1][CH2:2]CC[PH:3]C>>B[O:1][P:3](C)CC[CH3:2]
broken O1-C2, P3-H4; formed O1-P3, C2-H4
Ea = 85.0 ± 0.5 kcal/mol

BOC[CH2:1][CH2:2][PH:3]C>>BOC[CH3:1].C[P:3]=[CH2:2]
broken C1-C2, P3-H4; formed C1-H4
Ea = 89.5 ± 2.1 kcal/mol

B[O:1][CH2:2]CCP[CH3:3]>>B[OH:1].C1C[CH2:2][CH2:3]P1
broken O1-C2, C3-H4; formed O1-H4, C2-C3
Ea = 93.4 ± 0.5 kcal/mol

CO[C@H]1CC[C@@H:1]([CH3:2])[O:3]1>>COC(CC[CH:1]=[CH2:2])[OH:3]
broken C1-O3, C2-H4; formed O3-H4
Ea = 68.4 ± 0.3 kcal/mol

CO[C@H:1]1[CH2:2]C[C@@H](C)[O:3]1>>CO/[CH:1]=[CH:2]/CC(C)[OH:3]
broken C1-O3, C2-H4; formed O3-H4
Ea = 80.3 ± 0.3 kcal/mol

CO[C@H:1]1[CH2:2]C[C@@H](C)[O:3]1>>CO/[CH:1]=[CH:2]\CC(C)[OH:3]
broken C1-O3, C2-H4; formed O3-H4
Ea = 82.7 ± 0.3 kcal/mol

CO[C@H]1C[CH2:1][C@@H:2](C)[O:3]1>>COC(C/[CH:1]=[CH:2]\C)[OH:3]
broken C1-H4, C2-O3; formed O3-H4
Ea = 86.1 ± 0.3 kcal/mol

CO[C@H:1]1CC[C@@H:2](C)[O:3]1>>CO[C:1](CC[CH2:2]C)=[O:3]
broken C1-H4, C2-O3; formed C2-H4
Ea = 89.1 ± 2.0 kcal/mol

C[C@@H]1CC[C@H:3]([O:2][CH3:1])O1>>CC1CC[C:3](=[O:2])O1.[CH4:1]
broken C1-O2, C3-H4; formed C1-H4
Ea = 107.5 ± 0.4 kcal/mol

CCCC1C/C(=[C:1](/[OH:2])[O:3]C)O1>>CCCC1CC(=[C:1]=[O:2])O1.C[OH:3]
broken C1-O3, O2-H4; formed O3-H4
Ea = 47.7 ± 0.5 kcal/mol

C=C=C[C:1]#C[O:2][CH:3]1[CH2:4][O:5]1>>C=C=C[C:1](=C=[O:2])[CH2:4][CH:3]=[O:5]
broken O2-C3, C4-O5; formed C1-C4
Ea = 37.9 ± 0.4 kcal/mol

C=C=C[C:1]#C[O:2][CH:3]1[CH2:4][O:5]1>>C=C=C[C:1](=C=[O:2])[O:5][CH:3]=[CH2:4]
broken O2-C3, C4-O5; formed C1-O5
Ea = 50.8 ± 0.4 kcal/mol

C(=CC#[C:2]OC1CO1)=[CH2:1]>>C(=CC#[CH:1])=[CH:2]OC1CO1
broken C1-H3; formed C2-H3
Ea = 60.1 ± 0.4 kcal/mol

C=C=C[C:1]#[C:2]OC1O[CH2:3]1>>C=C=C/[CH:1]=[C:2]1/O[C@@H]2O[C@@H:3]21
broken C3-H4; formed C1-H4, C2-C3
Ea = 61.4 ± 2.0 kcal/mol

CN(C#CSN)C[CH:1]1N=[CH:2]1>>CN(C#CSN)C[CH2:1][N+]#[C-:2]
broken C1-C2, C2-H3; formed C1-H3
Ea = 41.5 ± 0.7 kcal/mol

CN(CC1C=N1)[C:1]#C[S:2][NH2:3]>>CN(CC1C=N1)[C:1](=C=[S:2])[NH2:3]
broken S2-N3; formed C1-N3
Ea = 51.3 ± 0.7 kcal/mol

C/N=C(C(=[O:3])[OH:4])\[C:2](S)=[N:1]\C>>C/N=C1/C(=[O:4])[O:3][C:2]1(S)[NH:1]C
broken O4-H5; formed N1-H5, C2-O3
Ea = 31.9 ± 0.7 kcal/mol

C/[N:1]=C(S)/C(=N\[CH3:2])C(=O)O>>C[NH:1]/C(S)=C(\N=[CH2:2])C(=O)O
broken C2-H3; formed N1-H3
Ea = 32.0 ± 0.7 kcal/mol

C/N=C(\C(=[N:1]\C)[SH:2])[C:3](O)=[O:4]>>C/N=C1\C(=[S:2])[N:1](C)[C:3]1(O)[OH:4]
broken S2-H5; formed N1-C3, O4-H5
Ea = 38.8 ± 0.7 kcal/mol

C/N=[C:1](/C(=N\[CH3:3])C(=O)O)[SH:2]>>CN=[C:1]=C(N=[CH2:3])C(=O)O.[SH2:2]
broken C1-S2, C3-H4; formed S2-H4
Ea = 52.4 ± 0.7 kcal/mol

CCC/C(=C(\C)[SH:1])[P:2](N)[SH:3]>>CCC/C(C(C)=[S:1])=[P:2]/N.[SH2:3]
broken S1-H4, P2-S3; formed S3-H4
Ea = 27.0 ± 0.7 kcal/mol

CCC/C(=C(\C)S)[P:1]([NH2:2])[SH:3]>>CCC/C(=C(\C)S)[P:1]=[NH:2].[SH2:3]
broken P1-S3, N2-H4; formed S3-H4
Ea = 53.2 ± 0.7 kcal/mol

CCC/C(P(N)S)=[C:1](\[CH3:2])[SH:3]>>CCCC(P(N)S)=[C:1]=[S:3].[CH4:2]
broken C1-C2, S3-H4; formed C2-H4
Ea = 100.4 ± 0.7 kcal/mol

C[C@H:1]([PH:2]S)[C@:3]1(CS)C[S:4]1>>C/[CH:1]=[C:3](\CS)C[S:4][PH:2]S
broken C1-P2, C3-S4; formed P2-S4
Ea = 53.0 ± 0.7 kcal/mol

C[C@H](PS)[C@:1]1(CS)[CH2:2][S:3]1>>CC(PS)/[C:1](CS)=[CH:2]/[SH:3]
broken C1-S3, C2-H4; formed S3-H4
Ea = 54.9 ± 2.1 kcal/mol

C[C@H](PS)[C@:1]1(CS)[CH2:2][S:3]1>>CC(PS)/[C:1](CS)=[CH:2]\[SH:3]
broken C1-S3, C2-H4; formed S3-H4
Ea = 56.7 ± 2.1 kcal/mol

C[C@H:1](PS)[C@:2]1(CS)C[S:3]1>>C[C:1](PS)=[C:2](CS)C[SH:3]
broken C1-H4, C2-S3; formed S3-H4
Ea = 59.8 ± 0.6 kcal/mol

C[C@H](PS)[C@@:1]1(C[SH:2])S[CH2:3]1>>C[C@H](PS)[C@:1]1(S[CH3:3])C[S:2]1
broken C1-C3, S2-H4; formed C1-S2, C3-H4
Ea = 70.1 ± 0.6 kcal/mol

SC[C@@]1([C@H:2]([CH3:1])[PH:3]S)CS1>>SCC1(/[CH:2]=[P:3]/S)CS1.[CH4:1]
broken C1-C2, P3-H4; formed C1-H4
Ea = 86.2 ± 2.1 kcal/mol